Easiest reactions found, calculated (gas phase, no zero-point energy; products apart; from a machine-learned potential, ±0.6 kcal/mol)

# C#C/C=C/C=N/COC
* C#C/C=C/CN=C.C=O, Ea = 51.5 kcal/mol, ΔE = 19.8 kcal/mol